Computed reactions and their energies (electronic energies, gas phase; relative to separate molecules; machine-learned potential)

Fc1ccco1.P
  FC1(P)C=CCO1   reaction energy -12.3 ± 0.5 kcal/mol
  F[C@@H]1C=C[C@@H](P)O1   reaction energy -13.9 ± 0.5 kcal/mol
  FC1=CC(P)CO1   reaction energy -9.2 ± 0.5 kcal/mol
  FC1=CCC(P)O1   reaction energy -8.9 ± 0.5 kcal/mol
  FC1(P)CC=CO1   reaction energy -13.8 ± 0.5 kcal/mol

---

CS(=O)(=O)c1ccco1.P
  CS(=O)(=O)C1(P)C=CCO1   reaction energy -8.8 ± 0.7 kcal/mol
  CS(=O)(O)(P)c1ccco1   reaction energy 50.8 ± 0.7 kcal/mol
  CS(=O)(O)=C1OC=CC1P   reaction energy 45.0 ± 0.7 kcal/mol
  C[SH](=O)(OP)c1ccco1   reaction energy 51.7 ± 0.7 kcal/mol

---

[SiH3]c1ccco1.c1ccncc1
  [SiH3][C@@]12OC=C[C@@H]1[C@@H]1C=C[C@H]2N=C1   reaction energy 14.6 ± 0.9 kcal/mol
  [SiH3][C@@]12OC=C[C@@H]1[C@H]1C=C[C@@H]2N=C1   reaction energy 15.3 ± 0.9 kcal/mol
  [SiH3][C@@]12C=C[C@@H](O1)[C@@H]1C=CC=N[C@@H]12   reaction energy 22.1 ± 0.8 kcal/mol
  C1=CC([SiH2]c2ccco2)N=CC1   reaction energy 0.8 ± 0.8 kcal/mol
  [SiH3][C@@H]1C=C[C@@H](c2ccncc2)O1   reaction energy 0.1 ± 0.8 kcal/mol
  [SiH3]C1(c2cccnc2)C=CCO1   reaction energy 0.4 ± 0.8 kcal/mol

---

Clc1ccco1.c1ccncc1
  ClC1=C[C@@H]2[C@@H]3C=C[C@@H](N=C3)[C@@H]2O1   reaction energy 6.9 ± 0.9 kcal/mol
  ClC1=C[C@@H]2[C@H]3C=C[C@H](N=C3)[C@@H]2O1   reaction energy 7.6 ± 0.8 kcal/mol
  ClC1=C[C@@H]2[C@H](O1)[C@H]1C=C[C@@H]2N=C1   reaction energy 6.9 ± 0.8 kcal/mol
  Cl[C@@]12C=C[C@@H](O1)[C@H]1N=CC=C[C@H]12   reaction energy 14.4 ± 0.9 kcal/mol
  Cl[C@@]12OC=C[C@@H]1[C@H]1C=C[C@@H]2N=C1   reaction energy 4.9 ± 0.9 kcal/mol
  Cl[C@@]12OC=C[C@@H]1[C@H]1C=C[C@@H]2C=N1   reaction energy 4.3 ± 0.9 kcal/mol
  Cl[C@@]12C=C[C@@H](O1)[C@@H]1C=CC=N[C@@H]12   reaction energy 14.5 ± 0.8 kcal/mol
  Cl[C@@]12C=C[C@@H](O1)[C@@H]1C=CC=CN12   reaction energy 22.2 ± 0.8 kcal/mol
  ClC1=C[C@@H]2[C@H](O1)C1C=CN2C=C1   reaction energy 24.7 ± 0.9 kcal/mol
  Cl[C@@]12OC=C[C@@H]1N1C=CC2C=C1   reaction energy 22.3 ± 0.9 kcal/mol
  Cl[C@@]12OC=C[C@@H]1C1C=CN2C=C1   reaction energy 22.5 ± 0.9 kcal/mol
  ClC1(c2cccnc2)C=CCO1   reaction energy -11.3 ± 0.8 kcal/mol

---

FC(F)(F)c1ccco1.c1ccncc1
  FC(F)(F)C1=C[C@@H]2[C@H](O1)[C@H]1C=C[C@@H]2N=C1   reaction energy 8.4 ± 1.1 kcal/mol
  FC(F)(F)C1=C[C@@H]2C3C=CN(C=C3)[C@@H]2O1   reaction energy 26.3 ± 1.1 kcal/mol
  FC(F)(F)C1(c2ccncc2)C=CCO1   reaction energy -7.4 ± 1.1 kcal/mol
  FC(F)(F)c1cc(C2C=CCC=N2)co1   reaction energy 8.7 ± 1.1 kcal/mol

---

COc1ccco1.c1ccncc1
  CO[C@@]12C=C[C@@H](O1)[C@H]1C=NC=C[C@H]12   reaction energy 15.9 ± 0.9 kcal/mol
  CO[C@@]12OC=C[C@@H]1[C@H]1C=C[C@@H]2C=N1   reaction energy 4.5 ± 0.9 kcal/mol
  COC1(c2ccccn2)C=CCO1   reaction energy -10.3 ± 0.9 kcal/mol
  COc1occc1C1C=CCN=C1   reaction energy 10.1 ± 0.9 kcal/mol
  COC1(c2ccncc2)CC=CO1   reaction energy -13.4 ± 0.9 kcal/mol

---

c1ccncc1.c1coc(-c2cccs2)c1
  C1=C[C@@H]2[C@H]3C=C[C@H](C=N3)[C@]2(c2cccs2)O1   reaction energy 12.2 ± 1.1 kcal/mol
  C1=C[C@@H]2N=C[C@H]1[C@H]1C=C(c3ccco3)S[C@H]12   reaction energy 13.1 ± 1.1 kcal/mol
  C1=C[C@@H]2[C@H](N=C1)[C@@H]1C=COC1=C1SC=C[C@@H]12   reaction energy 27.9 ± 1.1 kcal/mol
  C1=C[C@@H]2[C@H]3C=CSC3=C3OC=C[C@H]3N2C=C1   reaction energy 34.0 ± 1.1 kcal/mol

---

CC(C)c1ccco1.c1ccncc1
  CC(C)C1=C[C@@H]2[C@H]3C=C[C@H](N=C3)[C@@H]2O1   reaction energy 8.2 ± 1.0 kcal/mol
  CC(C)[C@@]12OC=C[C@@H]1[C@H]1C=C[C@@H]2N=C1   reaction energy 10.7 ± 1.0 kcal/mol
  CC(C)=C1OC=C[C@@H]1[C@H]1C=CC=CN1   reaction energy 21.6 ± 1.0 kcal/mol
  CC(C)c1occc1C1C=CCC=N1   reaction energy 9.2 ± 1.0 kcal/mol
  C[C@@H](C[C@@H]1C=CCN=C1)c1ccco1   reaction energy 11.0 ± 1.0 kcal/mol